Computed reactant, transition state and product (gas phase, electronic energies; ±0.6 kcal/mol)

FC1=NCCC(F)=C1F → C=N/C(F)=C(/F)C(=C)F (ring opening)

Start (Å)
F -0.079 -2.591 -1.320
C -0.227 -1.414 -0.723
N -1.220 -0.697 -0.988
C -1.324 0.540 -0.213
C 0.009 1.210 0.112
C 0.975 0.185 0.593
F 1.982 0.589 1.359
C 0.865 -1.084 0.198
F 1.723 -2.037 0.542
H -1.960 1.228 -0.763
H -1.841 0.291 0.717
H 0.429 1.714 -0.764
H -0.135 1.962 0.886

Saddle point (Å), 47.3 kcal/mol above the start
F -0.206 -2.749 -0.922
C -0.270 -1.481 -0.552
N -1.074 -0.701 -1.228
C -1.508 0.393 -0.628
C 0.192 1.373 0.532
C 1.055 0.297 0.492
F 2.371 0.555 0.403
C 0.734 -1.055 0.326
F 1.703 -1.946 0.577
H -1.910 1.181 -1.249
H -1.907 0.302 0.370
H 0.620 2.331 0.267
H -0.605 1.396 1.248

Product (Å), 32.4 kcal/mol from the start
F -0.401 -2.711 -0.759
C -0.246 -1.400 -0.603
N -1.042 -0.678 -1.470
C -1.767 0.275 -1.043
C 0.507 1.362 1.102
C 1.158 0.400 0.459
F 2.397 0.638 -0.011
C 0.733 -0.973 0.208
F 1.546 -1.899 0.748
H -2.340 0.844 -1.765
H -1.850 0.538 0.008
H 0.944 2.343 1.201
H -0.445 1.156 1.558

Changing bonds at start, saddle and product (Å; atoms numbered as listed): C4-C5 1.53, 2.28, 3.31